Calculated reactions, lowest barriers found (electronic energies, gas phase; products apart)

# CC1CCN1CC(=O)Cl

| product | barrier (kcal/mol) | reaction energy (kcal/mol) | kind |
|---|---|---|---|
| CC1CCN1C=C=O.Cl | 47.7 ± 0.6 | +33.2 ± 0.6 | loss of hydrogen chloride |
| C=C(O)Cl.CC1=NCC1 | 63.5 ± 0.6 | +31.4 ± 0.6 |  |
| C=CC.C=NCC(=O)Cl | 64.3 ± 2.1 | +19.0 ± 0.6 | retro-[2+2] cycloaddition |
| C=C(O)Cl.CC1CC=N1 | 69.3 ± 0.6 | +34.9 ± 0.6 |  |
| CC1CCN1/C=C(/O)Cl | 74.8 ± 0.6 | +18.4 ± 0.6 | [1,3] hydrogen shift |